Calculated barriers for different R in [R]CC(=O)OC(C=C)B(O)O ([3,3] sigmatropic shift) (gas phase, electronic energies; lowest routes found; ±0.8 kcal/mol)

R = cyclopropyl: C=CC(OC(=O)CC1CC1)B(O)O → O=C(CC1CC1)OC/C=C/B(O)O

| R | barrier relative to R = H (kcal/mol) | reaction energy (kcal/mol) |
|---|---|---|
| bromo | -8.9 | -2.4 |
| trifluoromethoxy | -5.4 | -2.1 |
| formyl | -3.3 | -2.7 |
| cyclopropyl | -3.2 | 0.6 |
| H | 0.0 | 0.0 |
(R = H: 46.6 kcal/mol)